Easiest calculated reactions found for CN(C)C1=CC(=O)C=CC1=O, by partner (gas phase, no zero-point energy; relative to separate molecules; ±4 kJ/mol)

| partner | products | barrier (kJ/mol) | reaction energy (kJ/mol) |
|---|---|---|---|
| ozone | CN(C)C1=CC(=O)[C@@H]2OOO[C@@H]2C1=O | 14 | -191 |
| hydrogen bromide | CN(C)C1(Br)CC(=O)C=CC1=O | 32 | -48 |
| hydrogen chloride | CN(C)C1(Cl)CC(=O)C=CC1=O | 56 | -33 |
| hydroxyborane | CN(C)C1=CC(=O)C=CC1OBO | 71 | -204 |
| 1,3-butadiene | CN(C)C1=CC(=O)[C@@H]2CC=CC[C@@H]2C1=O | 73 | -172 |
| acetic acid | CC(=O)OC1(N(C)C)CC(=O)C=CC1=O | 79 | -7 |